Computed reactant, transition state and product (gas phase, no zero-point energy; ±3 kJ/mol)

CC(C)(C)C(=O)C(N)N → CC(C)(C)C(=O)C=N.N (loss of ammonia)

Reactant (Å):
C -0.18 1.84 -0.30
C -0.77 0.43 -0.42
C -2.27 0.48 -0.16
C -0.50 -0.13 -1.82
C -0.10 -0.45 0.63
O -0.70 -0.91 1.57
C 1.40 -0.77 0.50
N 2.12 -0.57 1.75
N 1.44 -2.14 0.03
H -0.37 2.26 0.68
H 0.90 1.84 -0.48
H -0.64 2.48 -1.04
H -2.74 1.13 -0.90
H -2.49 0.86 0.83
H -2.71 -0.51 -0.24
H -0.97 0.51 -2.56
H -0.90 -1.14 -1.92
H 0.57 -0.18 -2.04
H 1.86 -0.14 -0.26
H 1.57 -0.95 2.50
H 2.24 0.42 1.93
H 0.94 -2.73 0.70
H 2.40 -2.46 0.02

Transition state (Å), 229 kJ/mol above it:
C -0.25 1.86 -0.48
C -0.80 0.43 -0.44
C -2.29 0.47 -0.16
C -0.54 -0.25 -1.79
C -0.08 -0.27 0.71
O -0.64 -0.49 1.77
C 1.37 -0.70 0.52
N 1.89 -1.11 1.89
N 1.42 -2.00 -0.10
H -0.41 2.37 0.47
H 0.82 1.88 -0.72
H -0.77 2.42 -1.26
H -2.80 1.00 -0.96
H -2.50 0.97 0.78
H -2.70 -0.54 -0.09
H -1.09 0.29 -2.56
H -0.86 -1.29 -1.78
H 0.51 -0.24 -2.06
H 1.98 0.10 0.10
H 1.13 -1.08 2.57
H 2.72 -0.62 2.21
H 2.01 -2.11 1.31
H 2.00 -1.98 -0.94

Product (Å), at 46 kJ/mol:
C -0.35 1.77 -1.19
C -0.91 0.43 -0.70
C -2.22 0.66 0.04
C -1.15 -0.51 -1.90
C 0.08 -0.21 0.26
O -0.20 -0.43 1.42
C 1.48 -0.60 -0.16
N 2.29 -1.55 3.07
N 1.92 -0.41 -1.34
H -0.13 2.43 -0.35
H 0.56 1.63 -1.77
H -1.10 2.25 -1.82
H -2.94 1.12 -0.65
H -2.08 1.32 0.89
H -2.64 -0.27 0.40
H -1.91 -0.06 -2.54
H -1.53 -1.47 -1.56
H -0.25 -0.66 -2.47
H 2.06 -1.04 0.65
H 1.35 -1.25 2.85
H 2.67 -0.85 3.71
H 2.22 -2.41 3.59
H 2.88 -0.74 -1.41

Changing bonds at start, saddle and product (Å; atoms numbered as listed): C7-N8 1.46, 1.52, 3.47; N9-H22 1.01, 1.53, 5.34; N8-H22 2.67, 1.17, 1.01


O=C(O)CCCOP(=O)(O)O → OC1=CCCOP(O)(O)(O)O1

Reactant (Å):
C -1.32 -0.78 -0.78
C 0.02 -1.01 -1.47
C 0.98 0.17 -1.43
O -1.21 -0.91 0.65
P -1.04 0.36 1.56
O -0.62 1.56 0.85
O -0.12 -0.17 2.71
O -2.42 0.51 2.31
C 1.80 0.30 -0.18
O 1.83 -0.49 0.74
O 2.56 1.40 -0.20
H -1.73 0.19 -1.03
H -2.02 -1.55 -1.08
H 0.49 -1.90 -1.05
H -0.21 -1.22 -2.51
H 1.70 0.09 -2.25
H 0.47 1.12 -1.57
H 0.73 -0.45 2.34
H -2.66 1.44 2.38
H 3.04 1.42 0.64

Transition state (Å), 209 kJ/mol above it:
C -1.36 -0.81 -0.79
C -0.09 -0.91 -1.62
C 0.92 0.20 -1.50
O -1.13 -0.99 0.63
P -0.63 0.17 1.54
O -0.52 1.53 0.77
O 0.17 -0.28 2.79
O -1.91 0.54 2.41
C 1.68 0.31 -0.38
O 1.35 -0.19 0.77
O 2.82 1.05 -0.41
H -1.87 0.14 -0.95
H -2.04 -1.62 -1.04
H 0.37 -1.87 -1.38
H -0.43 -0.97 -2.66
H 1.27 0.69 -2.40
H 0.04 1.44 -0.05
H 1.06 -0.53 2.49
H -2.55 1.07 1.92
H 3.10 1.13 0.51

Product (Å), at 201 kJ/mol:
C -1.33 -0.79 -0.82
C -0.10 -1.04 -1.66
C 0.98 0.01 -1.58
O -1.09 -0.96 0.59
P -0.48 0.17 1.51
O -0.57 1.63 0.86
O 0.22 -0.41 2.80
O -1.78 0.48 2.43
C 1.56 0.37 -0.43
O 1.19 -0.02 0.80
O 2.64 1.20 -0.42
H -1.74 0.20 -1.00
H -2.10 -1.53 -1.05
H 0.30 -2.02 -1.40
H -0.44 -1.10 -2.70
H 1.39 0.42 -2.48
H 0.05 1.77 0.13
H 1.11 -0.70 2.59
H -2.39 1.06 1.98
H 2.85 1.36 0.51

Bond lengths, start to saddle to product (Å; atoms in order): C3-H17 1.09, 2.11, 2.62; P5-O10 3.10, 2.16, 1.82; O6-H17 2.68, 0.99, 0.96